Isomers, calculated energies in kcal/mol (electronic energies, gas phase; best shapes found; ±0.7 kcal/mol)

C=C/C(N)=C/C(=C/O)CC < C=CC(N)=C=C(CC)CO < CC/C(CO)=C1/C(=N)C1C < CC/C(CO)=C1\C(=N)C1C < C=C/C([NH3+])=[C-]/C(=C/C)CO
0.0, 17.4, 29.0, 31.1, 67.0